Calculated barriers (gas phase, no zero-point energy; closed-shell steps only; from a machine-learned potential)

reactant: CC(=N)CNCS
product: CC(=N)C[NH2+]C[S-]
barrier: 1.29 ± 0.02 eV

reactant: CC(=N)CNCS
product: C=NCC(C)=N.S
barrier: 1.97 ± 0.02 eV

reactant: CC(=N)CNCS
product: CC1(N)CN1CS
barrier: 2.18 ± 0.02 eV

reactant: CC(=N)CNCS
product: CC1CNCSN1
barrier: 3.28 ± 0.02 eV

reactant: CC(=N)CNCS
product: C.N#CCNCS
barrier: 4.40 ± 0.02 eV


reactant: F[C+]1C=CC2(C=C1)CC2
product: FC12C=C[C+](C=C1)CC2
barrier: 3.87 ± 0.09 eV


reactant: N#CS[C@@]1(O)[C@H]2OCN[C@]21N
product: N#C[S-].[NH2+]=C1NCOC=C1O
barrier: 0.73 ± 0.03 eV


reactant: CC(C)(C)[C@@]1(Cl)CNC[C@@H]1N
product: CC(C)(C)C1=CNCC1N.Cl
barrier: 1.83 ± 0.03 eV

reactant: CC(C)(C)[C@@]1(Cl)CNC[C@@H]1N
product: CC(C)(C)[C@@H]1CNC[C@]1(N)Cl
barrier: 2.03 ± 0.03 eV

reactant: CC(C)(C)[C@@]1(Cl)CNC[C@@H]1N
product: CC(C)(C)C(Cl)CNCC=N
barrier: 4.18 ± 0.03 eV

reactant: CC(C)(C)[C@@]1(Cl)CNC[C@@H]1N
product: CNCC(Cl)(C=N)C(C)(C)C
barrier: 4.32 ± 0.03 eV

reactant: CC(C)(C)[C@@]1(Cl)CNC[C@@H]1N
product: C=NC[C@H](N)[C@@H](Cl)C(C)(C)C
barrier: 4.57 ± 0.03 eV

reactant: CC(C)(C)[C@@]1(Cl)CNC[C@@H]1N
product: C=C(C)C.N[C@H]1CNC[C@H]1Cl
barrier: 4.60 ± 0.03 eV


reactant: C1NC2CN1S2
product: C=NCNC=S
barrier: 1.99 ± 0.09 eV


reactant: NC#CC1=NCC1
product: C=NC(=C)C#CN
barrier: 1.54 ± 0.02 eV

reactant: NC#CC1=NCC1
product: N=C=C=C1CCN1
barrier: 2.02 ± 0.02 eV

reactant: NC#CC1=NCC1
product: N=C=CC1=NCC1
barrier: 3.19 ± 0.02 eV

reactant: NC#CC1=NCC1
product: NC1=C=C=NCC1
barrier: 3.50 ± 0.02 eV

reactant: NC#CC1=NCC1
product: NC=C=C1CC=N1
barrier: 3.51 ± 0.02 eV


reactant: FCN1CCCC1
product: C1=NCCC1.CF
barrier: 3.70 ± 0.09 eV


reactant: C1P[C@@H]2N[C@H]12
product: C1=[NH+][CH-]CP1
barrier: 1.79 ± 0.09 eV

reactant: C1P[C@@H]2N[C@H]12
product: NC1C=PC1
barrier: 1.87 ± 0.02 eV

reactant: C1P[C@@H]2N[C@H]12
product: N=CC1CP1
barrier: 2.48 ± 0.09 eV

reactant: C1P[C@@H]2N[C@H]12
product: PCC1C=N1
barrier: 2.50 ± 0.09 eV

reactant: C1P[C@@H]2N[C@H]12
product: C1=NCPC1
barrier: 2.53 ± 0.02 eV

reactant: C1P[C@@H]2N[C@H]12
product: C1=NCCP1
barrier: 2.74 ± 0.02 eV

reactant: C1P[C@@H]2N[C@H]12
product: CPC1C=N1
barrier: 3.06 ± 0.09 eV


reactant: C#C/N=C\N=N
product: C1=CNN=CN=1
barrier: 1.01 ± 0.02 eV


reactant: C=NC[C@@]1(P)[C@@H](C)[C@@H]1O
product: C=C(P)C(C)C=O.C=N
barrier: 2.34 ± 0.03 eV

reactant: C=NC[C@@]1(P)[C@@H](C)[C@@H]1O
product: C=NC.CC1C(O)=C1P
barrier: 2.99 ± 0.03 eV

reactant: C=NC[C@@]1(P)[C@@H](C)[C@@H]1O
product: O[C@H]1[C@@H]2CCNC[C@]12P
barrier: 4.12 ± 0.03 eV


reactant: C=C1COCC(=C)C1=C
product: C=C1COCC2=C1CC2
barrier: 1.83 ± 0.02 eV

reactant: C=C1COCC(=C)C1=C
product: C=C(C)C(=C)C(=C)C=O
barrier: 2.72 ± 0.02 eV

reactant: C=C1COCC(=C)C1=C
product: C=C1COC[C@]23C[C@@]12C3
barrier: 3.93 ± 0.02 eV


reactant: C=C(CC)O[Si](C)(N)C(=C)C
product: C=C1CC[C@@H](CC)O[Si@@]1(C)N
barrier: 2.08 ± 0.03 eV

reactant: C=C(CC)O[Si](C)(N)C(=C)C
product: CCC(=O)CC/C(C)=[Si](\C)N
barrier: 2.42 ± 0.04 eV

reactant: C=C(CC)O[Si](C)(N)C(=C)C
product: C.C=C(CC)O[Si](=N)C(=C)C
barrier: 3.74 ± 0.03 eV

reactant: C=C(CC)O[Si](C)(N)C(=C)C
product: C=C1O[Si@@](C)(N)C(C)(C)[C@H]1C
barrier: 3.88 ± 0.04 eV